Easiest reactions found, calculated (gas phase, electronic energies; products apart; closed-shell steps only; machine-learned potential)

reaction, reaction energy, barrier (kcal/mol)
C=CC[SiH2]OCF>>C=CC[SiH3].O=CF,+35 ± 1,73 ± 1
C=CC[SiH2]OCF>>C=CC[SiH-][O+]=C.F,+70 ± 1,74 ± 1
C=CC[SiH2]OCF>>C[C@H]1C[SiH2]O[C@H]1F,-22 ± 1,93 ± 1
C=CC[SiH2]OCF>>C[C@H]1C[SiH2]O[C@@H]1F,-21 ± 1,93 ± 1
C=CC[SiH2]OCF>>FC1CCC[SiH2]O1,-21 ± 1,99 ± 1
CO[SiH2]c1ccccc1>>C=O.[SiH3]c1ccccc1,+49 ± 1,78 ± 1
CO[SiH2]c1ccccc1>>CO[SiH]=C1C=CCC=C1,+50 ± 1,84 ± 1
CO[SiH2]c1ccccc1>>C[O+]=[SiH-].c1ccccc1,+44 ± 1,85 ± 2